C/C=C/S(C)=O with 6 partners: lowest calculated barriers found (electronic energies, gas phase; relative to separate molecules; from a machine-learned potential, ±3 kJ/mol)

hydrogen bromide: CC(Br)[CH-][S+](C)O, barrier 18 kJ/mol, ΔE +14 kJ/mol
dimethylborane: CCC(B(C)C)S(C)=O, barrier 24 kJ/mol, ΔE -137 kJ/mol
formonitrile oxide: CC1C=NOC1S(C)=O, barrier 56 kJ/mol, ΔE -182 kJ/mol
1,3-butadiene: CC1CC=CCC1S(C)=O, barrier 102 kJ/mol, ΔE -182 kJ/mol
water: CC(O)[CH-][S+](C)O, barrier 117 kJ/mol, ΔE +57 kJ/mol
methyl vinyl ether: COC1CC(C)[CH-][S+](C)O1, barrier 144 kJ/mol, ΔE -2 kJ/mol